Addition, calculated (gas phase, electronic energies; relative to separate molecules; closed-shell steps only; machine-learned potential)

(barrier; kJ/mol)
COc1ccc(C#N)cc1.[SiH4]>>COC1=CC([SiH3])C(=C=N)C=C1  278 ± 3
N#CCCl.S>>SN[C]CCl  249 ± 1
C=C(C)C#N.CN>>CNC(C)(C)C#N  215 ± 2
NCC=S.O=C(F)CF>>N/C=C/SC(O)(F)CF  117 ± 3
CC(=O)CC#N.O=[O+][O-]>>CC(=O)C(C#N)OOO  107 ± 9
C=CCC#N.Oc1ccccc1>>C=CCC(=N)Oc1ccccc1  213 ± 4